Substituent effects on [R]CS with N,N-dimethylvinylamine (addition), computed (gas phase, electronic energies; relative to separate molecules; lowest routes found; machine-learned potential, ±3 kJ/mol)

R = methoxycarbonyl: C=CN(C)C.COC(=O)CS → COC(=O)CSC(C)N(C)C

R,barrier relative to R = H / kJ/mol,reaction energy / kJ/mol
trifluoromethoxy,-10,-87
dimethylphosphino,-6,-87
chloromethyl,4,-77
carboxy,-19,-86
carboxymethyl,-27,-81
methoxycarbonyl,-37,-91
fluoro,-32,-87
tert-butyl,3,-78
propynyl,-24,-87
H,0,-84
bromo,-34,-91
(R = H: 100 kJ/mol)